Computed activation energies (gas phase, no zero-point energy; closed-shell steps only; machine-learned potential)

Start: CN(C)PC(O)(F)NO

| product | barrier (kcal/mol) | kind |
|---|---|---|
| CN(C)PNC(=O)F.O | 43.0 ± 0.7 | loss of water |
| CN(C)PO.N=C(O)F | 59.2 ± 0.6 |  |
| CN(C)P/C(F)=N\O.O | 60.3 ± 0.7 | loss of water |

---

Start: CO/C(=C\N)OCON

| product | barrier (kcal/mol) | kind |
|---|---|---|
| C=O.COC(=O)C(N)N | 46.2 ± 2.1 | loss of formaldehyde |
| COC#CN.NOCO | 82.3 ± 0.6 |  |